Dissociation, calculated (gas phase, electronic energies; closed-shell steps only; machine-learned potential)

barrier in kcal/mol
NC1CN1C(N)(N)Br | NC(=[NH2+])N1CC1N.[Br-] | 2 ± 1
NSC1(P)C=COC1 | N[S-].PC1=CC=[O+]C1 | 45 ± 2
CC/C(OC)=C(\C)OCl | CC/C(=[O+]/C)C(C)=O.[Cl-] | 0 ± 1
C[C@@H](S)C[C@@H](CO)N(N)CN | C=[NH2+].C[C@@H](S)C[C@@H](CO)[N-]N | 65 ± 2